Loss of water, calculated (gas phase, electronic energies; products apart, ions in contact; closed-shell steps only; ±0.6 kcal/mol)

reaction energy, barrier in kcal/mol
- C=C=C(C)C1(O)CCNC1 → C=C=C(C)C1=CCNC1.O: 10, 69
- NC(C=O)CNO → N=CC(N)C=O.O: -25, 62
- C/C=C(/S)C(C)(O)CO → C/C=C(S)\C(C)=C/O.O: 7, 77
- O=CC(=O)CCO → C=CC(=O)C=O.O: 13, 59
- C[C@@H]1[C@H](C)[C@@H](O)[C@H](Cl)[C@H]1C → CC1=C[C@H](Cl)[C@@H](C)[C@@H]1C.O: 9, 75
- CC1N(SNO)C1(N)N → CC(N=S=N)C(=N)N.O: -42, 58
- O=C=CCCO → C=CC=C=O.O: 9, 71
- CO[C@@]1(O)CC[C@@H](C)C1 → COC1=CCC(C)C1.O: 16, 62
- CCC[C@@H](O)O[C@](C)(Cl)OC → CC/C=C/OC(C)(Cl)OC.O: 20, 75
- C/N=C(\N)OC(C)(O)C(C)=O → C=C(O/C(N)=N/C)C(C)=O.O: 25, 79
- O=C(O)CC(=O)C(=O)C(=O)O → O.O=C=CC(=O)C(=O)C(=O)O: 27, 71
- CCC(Cl)(OCNO)C(=O)F → CCC(Cl)(OC=N)C(=O)F.O: -29, 69
- OC1CCNCO1 → C1=COCNC1.O: 17, 66
- C[N+](C)(/C=C/CO)CN → C=C=C[N+](C)(C)CN.O: 18, 67
- CN(O)C1(Br)CCCC1 → C=NC1(Br)CCCC1.O: -19, 68
- C[C@@H](N(C)N)[C@@](N)(O)F → CC(C(=N)F)N(C)N.O: 19, 62
- NPC(O)(F)S → NPC(F)=S.O: 9, 42
- O=C=C(CCl)CCO → C=CC(=C=O)CCl.O: 9, 71
- CO[C@@]1(O)CC[C@@H](C)C1 → COC1=CC(C)CC1.O: 15, 65
- ONCCC1=C(O)CS1 → N=CCC1=C(O)CS1.O: -24, 64
- CN(O)C1(Br)CCCC1 → CN(Br)C1=CCCC1.O: 5, 75
- CC1=NC(=C=CO)CC1 → C#CC1=CCC(C)=N1.O: 12, 71